Calculated reactions, lowest barriers found (gas phase, electronic energies; reactants and products apart; closed-shell steps only)

product, barrier, reaction energy (kJ/mol)

Reactions of C=CCPCC.C=NC(C)C=S
CCPCC(C)C/N=C(/C)C=S	136 ± 4	-116 ± 4

* * *

Reactions of C=C1CC1S.O=C1ONCS1
O[C@]1(CC2=C[C@H]2S)ONCS1	213 ± 3	30 ± 3
OC1(CC2=C(S)C2)ONCS1	214 ± 3	27 ± 3
O=C1ON(C[C@H]2C[C@H]2S)CS1	297 ± 3	-135 ± 3

* * *

Reactions of N#CC(=S)SN.N=C1CCBS1
N=C1CCB(/N=C/C(=S)SN)S1	103 ± 4	-120 ± 4
N=C1CCB(N=C=C(S)SN)S1	119 ± 4	-97 ± 4
NSC1=C=NC2(CCBS2)NS1	138 ± 4	115 ± 4
N=C=C(SN)SB1CCC(=N)S1	188 ± 4	-82 ± 4
N#CC(=S)SNC(=N)CCBS	222 ± 4	-14 ± 4

* * *

Reactions of C=NC1(F)C(=C)CC1=N
C=C(CC#N)/C(F)=N/C	153 ± 3	-142 ± 3
C#N.CC1=C(F)C(=N)C1	198 ± 3	6 ± 3
C=C1C=C2NCNC12F	234 ± 3	24 ± 3
C#CCC(=N)/C(F)=N/C	240 ± 3	-6 ± 3
C=NC(F)C(=C)CC#N	317 ± 3	-101 ± 3
C=NC(F)(C#N)C(=C)C	352 ± 3	-78 ± 3

* * *

Reactions of C=CCOCF.N[C@H](O)[C@@H](O)F
C[C@H](COCF)O[C@@H](F)[C@H](N)O	216 ± 4	-65 ± 4
O[C@@H](F)[C@@H](O)NCCCOCF	237 ± 4	-61 ± 4

* * *

Reactions of CNC1=NNCC1=S
CNC1=C([S-])CN=[NH+]1	257 ± 2	72 ± 2
C/N=C1/NNCC1=S	279 ± 2	80 ± 2
CNC1=[N+]=NCC1[S-]	331 ± 9	130 ± 2
CNC1=C(S)CN=N1	335 ± 9	41 ± 2
CNC1=NN2CC12S	341 ± 2	187 ± 2
CN=C=NNCC=S	469 ± 2	161 ± 2